Calculated reactions (gas phase, electronic energies; reactants and products apart; machine-learned potential, ±0.8 kcal/mol)

reactant: CP(C)c1c[cH:1][cH:2][nH]1.[N+](#[CH:3])[O-:4]
product: CP(C)C1=C[C@@H:1]2[C@H:2](N1)[O:4]N=[CH:3]2
bonds: formed C1–C3, C2–O4
barrier: 17.5 kcal/mol
reaction energy: -25.4 kcal/mol

reactant: CP(C)c1[nH]cc[cH:1]1.[N+](#[CH:2])[O-:3]
product: CP(C)c1[nH]cc[c:1]1/[CH:2]=N\[OH:3]
bonds: broken C1–H4; formed C1–C2, H4–O3
barrier: 17.9 kcal/mol
reaction energy: -37.4 kcal/mol

reactant: CP(C)c1[nH]c[cH:1][cH:2]1.[N+](#[CH:3])[O-:4]
product: CP(C)C1=[NH+][CH-][C@H:1]2[C@@H:2]1[O:4]N=[CH:3]2
bonds: formed C1–C3, C2–O4
barrier: 21.2 kcal/mol
reaction energy: 3.2 kcal/mol

reactant: C#[N+:2][O-:3].C[P:1](C)c1ccc[nH]1
product: C#[N:2].C[P:1](C)(c1ccc[nH]1)=[O:3]
bonds: broken N2–O3; formed P1–O3
barrier: 37.5 kcal/mol
reaction energy: -87.0 kcal/mol